Isomers by computed energy, kcal/mol (electronic energies, gas phase; best shapes found; ±0.6 kcal/mol)

| isomer | energy |
|---|---|
| O=C=C1NC12C=NO2 | 0 |
| O=C=C1N/C1=C/N=O | 7 |
| O=NC1C(=O)C2=C1N2 | 67 |